Lowest calculated barriers found (electronic energies, gas phase; products apart; ±0.6 kcal/mol)

{"reactant": "NN/C(=N\\O)C(F)=S", "reactions_kcal_mol": [{"product": "N.N=C(N=O)C(F)=S", "reaction_energy": 14.8, "barrier": 35.2, "type": "loss of ammonia"}]}